Computed reactions and barriers (electronic energies, gas phase; reactants and products apart; closed-shell steps only; from a machine-learned potential)

CC(F)C1N[NH:1]1.O=c1oc(=O)[c:2](=[O:3])os1>>C[C@@H](F)[C@@H]1N[N:1]1[C@@:2]1([OH:3])OSC(=O)OC1=O
broken N1–H4; formed N1–C2, H4–O3
barrier 27.9 ± 1.1 kcal/mol; ΔE = -17.9 ± 1.1 kcal/mol

CC(F)C1N[NH:1]1.O=c1os[c:3](=[O:2])oc1=O>>C[C@@H](F)[C@@H]1N[N:1]1[C@@:3]1([OH:2])OC(=O)C(=O)OS1
broken N1–H4; formed N1–C3, H4–O2
barrier 30.8 ± 1.1 kcal/mol; ΔE = -12.5 ± 1.1 kcal/mol

CC(F)[CH:1]1N[NH:2]1.O=c1o[c:3](=[O:4])c(=O)os1>>C[C@@H](F)[C@@H:1]1N[NH:2][C@@:3]2(OC(=O)SOC2=O)[O:4]1
broken C1–N2; formed C1–O4, N2–C3
barrier 33.4 ± 1.1 kcal/mol; ΔE = -38.9 ± 1.1 kcal/mol

C[C@](O)(F)[C@@H:1]1[O:2][C:3]1=O>>CC(O)(F)[CH:1]=[O:2].[O+]#[C-:3]
broken C1–C3, O2–C3
barrier 28.0 ± 0.6 kcal/mol; ΔE = -12.3 ± 0.6 kcal/mol

C[C@:1]([C@@H]1OC1=O)([OH:2])[F:3]>>C[C:1](C1OC1=O)=[O:2].[FH:3]
broken C1–F3, O2–H4; formed F3–H4
barrier 43.9 ± 0.6 kcal/mol; ΔE = 9.7 ± 0.6 kcal/mol

CC[CH2:1][C:2](C)(C(C)C)[O:3]C>>CC/[CH:1]=[C:2](\C)C(C)C.C[OH:3]
broken C1–H4, C2–O3; formed O3–H4
barrier 64.9 ± 0.4 kcal/mol; ΔE = 15.6 ± 0.4 kcal/mol

CCC[C:1](C)([O:2]C)[CH:3](C)C>>CCC[C:1](C)=[C:3](C)C.C[OH:2]
broken C1–O2, C3–H4; formed O2–H4
barrier 67.5 ± 0.4 kcal/mol; ΔE = 15.2 ± 0.4 kcal/mol

CCC[C:1](C(C)C)([CH3:2])[O:3]C>>CCC[C:1](C(C)C)=[CH2:2].C[OH:3]
broken C1–O3, C2–H4; formed O3–H4
barrier 71.2 ± 0.4 kcal/mol; ΔE = 16.7 ± 0.4 kcal/mol

CCC[C:1](C)(C(C)C)[O:2][CH3:3]>>CCC[CH:1](C)C(C)C.[O:2]=[CH2:3]
broken C1–O2, C3–H4; formed C1–H4
barrier 87.4 ± 2.0 kcal/mol; ΔE = 11.4 ± 0.4 kcal/mol

CC[CH2:1][C:2](C)(OC)[CH:3](C)C>>CC/[CH:1]=[C:2](\C)OC.C[CH2:3]C
broken C1–H4, C2–C3; formed C3–H4
barrier 88.0 ± 2.0 kcal/mol; ΔE = 18.0 ± 0.4 kcal/mol

CC[CH2:1][C:2](OC)(C(C)C)[CH3:3]>>CC[CH3:1].CO[C:2](C(C)C)=[CH2:3]
broken C1–C2, C3–H4; formed C1–H4
barrier 108.8 ± 0.4 kcal/mol; ΔE = 16.5 ± 0.4 kcal/mol